Easiest reactions found, calculated (gas phase, no zero-point energy; products apart)

**O=C=C=C1CC(F)N1**
1. O=C=CC1=NC(F)C1; reaction energy -6 ± 1 kcal/mol, barrier 55 ± 1 kcal/mol
2. C=CF.N=C=C=C=O; reaction energy 19 ± 1 kcal/mol, barrier 56 ± 1 kcal/mol
3. F.O=C=C=C1CC=N1; reaction energy 30 ± 1 kcal/mol, barrier 61 ± 1 kcal/mol
4. C=C=C=C=O.N=CF; reaction energy 30 ± 1 kcal/mol, barrier 71 ± 2 kcal/mol
5. O=C=CC1=CC(F)N1; reaction energy 5 ± 1 kcal/mol, barrier 77 ± 1 kcal/mol
6. [O-]C#CC1=CC(F)[NH2+]1; reaction energy 34 ± 1 kcal/mol, barrier 84 ± 1 kcal/mol